Calculated relative energies of isomers, kJ/mol (gas phase, electronic energies; best shapes found; ±2 kJ/mol)

| isomer | energy |
|---|---|
| O=S([O-])CC1CC1 | 0 |
| [O-]/S(O)=C\C1CC1 | 148 |
| [O-]/S(O)=C/C1CC1 | 149 |
| [CH2-]C1COS(=O)C1 | 187 |
| O=S(O)CC1[CH-]C1 | 230 |

| isomer | energy |
|---|---|
| CSC1=C(O)C=CC1 | 0 |
| CS[C@@]12C[C@@H]1CC2=O | 86 |
| CS[C@H]1C[C@@H]1C=C=O | 105 |
| CS[C@@]12C[C@@H]1C=C2O | 194 |

| isomer | energy |
|---|---|
| N#CCCC=S | 0 |
| N#CC/C=C/S | 1 |
| C=C=NSC=C | 150 |

| isomer | energy |
|---|---|
| CC(=S)B(O)O | 0 |
| C=C(S)B(O)O | 14 |
| CC1(S)OB1O | 146 |

| isomer | energy |
|---|---|
| CCC(C)CC(=S)CO | 0 |
| COCC(=S)CC(C)C | 53 |
| COC/C(S)=C\C(C)C | 67 |

| isomer | energy |
|---|---|
| CC/C=C/C(=S)C(C)(C)C | 0 |
| CC/C=C\C(=S)C(C)(C)C | 10 |
| C/C=C/CC(=S)C(C)(C)C | 14 |
| C=CCCC(=S)C(C)(C)C | 20 |
| CC(C)(C)C(=S)CC1CC1 | 45 |
| CC(C)(C)/C(S)=C/C1CC1 | 50 |
| CC(C)(C)[C-]1CC2CC2[SH+]1 | 232 |

| isomer | energy |
|---|---|
| CC1=CC(F)SC1 | 0 |
| C=C1CSC(F)C1 | 17 |
| CC1C=C(F)SC1 | 26 |
| C=C(C)CC(F)=S | 56 |
| C=C1CC(F)(S)C1 | 111 |

| isomer | energy |
|---|---|
| COCCc1ccns1 | 0 |
| COCC/C(S)=C\C#N | 53 |
| COC1CC(=S)CC1=N | 57 |
| COCCC(=S)CC#N | 63 |
| COCCC(=S)C1C=N1 | 222 |

| isomer | energy |
|---|---|
| C=C(/C=N/C)C(=C)C(C)F | 0 |
| C/N=C/C1=C(C(C)F)CC1 | 16 |
| C/N=C/[C@@]12CC[C@@H]1[C@]2(C)F | 49 |

| isomer | energy |
|---|---|
| ClC1C=NCO1 | 0 |
| C=NCC(=O)Cl | 4 |
| ClC1NC=CO1 | 17 |
| C=NC(Cl)C=O | 47 |
| [C-]#[N+]COCCl | 96 |